Lowest calculated barriers found (gas phase, no zero-point energy; products apart; from a machine-learned potential, ±0.6 kcal/mol)

CCC(=N)N(CC)OC

| product | barrier (kcal/mol) | reaction energy (kcal/mol) | kind |
|---|---|---|---|
| C=O.CC/N=C(/N)CC | 40 | -21 | loss of formaldehyde |
| C=C.CC/C(N)=N\OC | 55 | 16 | loss of ethylene |
| C/C=N\C(=N)CC.CO | 63 | -17 | loss of methanol |
| C=C.CCC(=N)NOC | 85 | 24 | loss of ethylene |

* * *

CN(O)SC(C)(C)C(F)SN

| product | barrier (kcal/mol) | reaction energy (kcal/mol) | kind |
|---|---|---|---|
| C/N=S(\O)C(C)(C)C(F)SN | 41 | -10 | [1,2] shift of a group |
| C=NSC(C)(C)C(F)SN.O | 48 | -23 | loss of water |